Computed reactant, transition state and product (gas phase, electronic energies; ±1.4 kcal/mol)

C#C[C@@H]1CC2=C[C@H]1CO2 → C#C[C@@H]1C[C@]12C=CCO2 ([1,3] shift of a group)

Start (Å)
C 1.179 -1.616 2.381
C 0.996 -0.836 1.479
C 0.716 0.090 0.392
C -0.285 1.267 0.873
C -1.272 1.093 -0.270
C -1.489 -0.289 -0.287
C -0.096 -0.616 -0.796
C -0.030 0.312 -1.989
O -0.630 1.508 -1.435
H 1.356 -2.301 3.172
H 1.660 0.490 0.015
H 0.202 2.238 0.878
H -0.692 1.038 1.852
H -1.868 -0.776 0.601
H 0.190 -1.649 -0.969
H 0.977 0.567 -2.307
H -0.612 -0.059 -2.835

Saddle point (Å), 20 kcal/mol above the start
C 1.604 -1.311 2.551
C 1.272 -0.563 1.653
C 0.809 0.253 0.606
C -0.385 1.231 0.908
C -1.248 1.022 -0.303
C -1.530 -0.352 -0.330
C -0.420 -0.849 -1.039
C -0.089 0.183 -2.070
O -0.532 1.399 -1.432
H 1.915 -1.956 3.335
H 1.579 0.652 -0.044
H 0.002 2.246 1.007
H -0.877 0.935 1.832
H -1.994 -0.856 0.504
H -0.131 -1.886 -1.124
H 0.971 0.278 -2.298
H -0.642 0.031 -3.002

Product (Å), -55 kcal/mol from the start
C 1.298 -0.817 2.953
C 1.081 -0.032 2.063
C 0.794 0.882 0.994
C -0.590 1.508 0.885
C -0.176 0.482 -0.105
C -0.732 -0.879 -0.219
C -0.677 -1.258 -1.493
C -0.075 -0.164 -2.319
O 0.115 0.922 -1.408
H 1.504 -1.500 3.739
H 1.614 1.499 0.656
H -0.627 2.526 0.531
H -1.317 1.232 1.634
H -1.083 -1.449 0.625
H -0.988 -2.209 -1.898
H 0.886 -0.457 -2.752
H -0.727 0.171 -3.128

Bond lengths, start to saddle to product (Å; atoms in order): C3–C7 1.60, 2.33, 3.60; C3–C5 2.32, 2.38, 1.52


FOC1C=C(F)N=NN1Cl → FO/C=C/C(F)=N\N=N\Cl (ring opening)

Start (Å)
F 0.515 -2.599 1.164
O 0.873 -1.205 1.006
C -0.292 -0.549 0.509
C -0.052 0.880 0.808
C 0.464 1.612 -0.183
F 0.808 2.874 -0.002
N 0.680 1.197 -1.479
N 0.215 0.071 -1.830
N -0.458 -0.652 -0.918
Cl -1.007 -2.136 -1.524
H -1.159 -0.990 0.995
H -0.195 1.263 1.806

Saddle point (Å), 25 kcal/mol above the start
F 0.779 -2.999 0.132
O -0.126 -1.992 -0.368
C 0.481 -0.799 -0.211
C 0.039 0.157 -1.139
C -0.069 1.495 -0.797
F -0.097 2.358 -1.809
N -0.363 2.061 0.362
N -0.637 1.284 1.392
N 0.014 0.195 1.474
Cl -0.648 -0.857 2.686
H 1.460 -0.863 0.228
H -0.327 -0.176 -2.099

Product (Å), +5 kcal/mol from the start
F 0.392 -3.272 -0.615
O -0.381 -2.217 -1.223
C 0.013 -1.078 -0.606
C -0.133 0.062 -1.292
C 0.050 1.390 -0.742
F 0.181 2.301 -1.695
N 0.109 1.854 0.447
N -0.156 0.881 1.400
N 0.441 1.160 2.445
Cl 0.056 -0.043 3.655
H 0.359 -1.193 0.408
H -0.421 0.021 -2.332

Changing bonds at start, saddle and product (Å; atoms numbered as listed): C3–N9 1.44, 2.01, 3.81